Calculated start, saddle point and product (gas phase, electronic energies; from a machine-learned potential, ±0.6 kcal/mol)

C[C@H]1CP[C@@]1(C)Cl → CC1=PCC1C.Cl (loss of hydrogen chloride)

17
reactant, positions in Å
C 1.355 0.100 -1.265
C 0.165 0.472 -0.410
C -1.204 0.607 -1.104
P -2.030 0.227 0.530
C -0.299 -0.503 0.702
C 0.407 -0.422 2.032
Cl -0.229 -2.207 0.120
H 2.251 -0.041 -0.659
H 1.164 -0.824 -1.809
H 1.556 0.891 -1.987
H 0.374 1.412 0.112
H -1.425 1.572 -1.552
H -1.353 -0.189 -1.832
H -2.763 -0.937 0.209
H 1.458 -0.694 1.924
H -0.048 -1.097 2.755
H 0.342 0.596 2.417

17
transition state, 46 kcal/mol above the reactant
C 1.337 0.108 -1.136
C 0.151 0.693 -0.393
C -1.223 0.739 -1.100
P -2.075 0.279 0.511
C -0.355 -0.001 0.829
C 0.403 -0.511 1.979
Cl -0.750 -2.488 -0.239
H 2.225 0.090 -0.503
H 1.103 -0.911 -1.442
H 1.558 0.712 -2.014
H 0.408 1.705 -0.044
H -1.503 1.683 -1.556
H -1.320 -0.083 -1.806
H -2.028 -1.223 0.258
H 1.332 -0.979 1.665
H -0.185 -1.208 2.568
H 0.645 0.357 2.606

17
product, 10 kcal/mol relative to the reactant
C 1.159 0.081 -1.148
C 0.126 0.873 -0.362
C -1.251 1.040 -1.055
P -2.077 0.231 0.420
C -0.444 0.174 0.850
C 0.324 -0.364 2.000
Cl -0.589 -3.378 -0.134
H 2.060 -0.083 -0.557
H 0.760 -0.893 -1.432
H 1.441 0.616 -2.054
H 0.548 1.844 -0.085
H -1.554 2.067 -1.248
H -1.343 0.462 -1.975
H -1.047 -2.196 0.080
H 1.020 -1.136 1.663
H -0.329 -0.798 2.756
H 0.919 0.426 2.463

Changing bonds at start, saddle and product (Å; atoms numbered as listed): P4–H14 1.41, 1.52, 2.66; C5–Cl7 1.80, 2.74, 3.69; Cl7–H14 2.84, 1.87, 1.29


C#CC1=C(N)C=CCO1 → C#CC(=O)/C(N)=C\C=C (ring opening)

16
reactant, positions in Å
C -2.234 -2.443 -0.441
C -1.387 -1.580 -0.463
C -0.393 -0.571 -0.420
C 0.153 -0.123 0.739
N -0.207 -0.616 1.995
C 1.275 0.797 0.649
C 1.498 1.432 -0.509
C 0.527 1.191 -1.627
O 0.100 -0.167 -1.641
H -2.974 -3.204 -0.444
H -1.036 -1.191 1.971
H -0.290 0.102 2.697
H 1.920 0.912 1.508
H 2.334 2.103 -0.647
H -0.352 1.839 -1.516
H 0.973 1.367 -2.601

16
transition state, 29 kcal/mol above the reactant
C -1.702 -2.850 -0.264
C -1.151 -1.785 -0.403
C -0.548 -0.484 -0.546
C -0.101 0.137 0.661
N -0.540 -0.375 1.907
C 1.126 0.807 0.617
C 1.609 1.344 -0.571
C 0.670 1.585 -1.562
O -0.347 -0.077 -1.731
H -2.176 -3.795 -0.163
H -1.403 -0.891 1.833
H -0.639 0.356 2.592
H 1.754 0.725 1.498
H 2.670 1.389 -0.766
H -0.280 2.008 -1.265
H 0.967 1.754 -2.586

16
product, 9 kcal/mol relative to the reactant
C -1.977 -3.008 -0.032
C -1.446 -1.942 -0.224
C -0.847 -0.636 -0.485
C -0.069 -0.044 0.631
N -0.330 -0.621 1.881
C 0.933 0.859 0.484
C 1.559 1.497 -0.665
C 1.050 1.870 -1.849
O -1.021 -0.099 -1.560
H -2.442 -3.950 0.122
H -1.285 -0.901 2.030
H 0.028 -0.088 2.656
H 1.443 1.090 1.417
H 2.598 1.749 -0.478
H 0.021 1.708 -2.114
H 1.695 2.362 -2.563

Bond lengths, start to saddle to product (Å; atoms in order): C8–O9 1.42, 1.96, 2.87